Lowest calculated barriers found (electronic energies, gas phase; reactants and products apart; closed-shell steps only)

reaction, barrier, reaction energy (kcal/mol)
CC[C@]1(C)OC(C)(C)C[C@H]1C >> C=C(CC)C(C)CC(C)(C)O  64.7 ± 0.5  +16.1 ± 0.4
CC[C@]1(C)OC(C)(C)C[C@H]1C >> C/C=C(/C)C(C)CC(C)(C)O  69.2 ± 0.5  +12.7 ± 0.5
C=C1C(=N)CC1(F)Cl >> C=C1C(=N)C=C1F.Cl  59.3 ± 0.6  +19.2 ± 0.6
C=C1C(=N)CC1(F)Cl >> C=C1C(=N)C=C1Cl.F  65.1 ± 0.6  +13.5 ± 0.6
C=C1C(=N)CC1(F)Cl >> N=C1CC(Cl)=C1CF  69.2 ± 0.6  +2.1 ± 0.6
C=C1C(=N)CC1(F)Cl >> C=C(F)C(=C)C(=N)Cl  74.7 ± 0.6  -7.3 ± 0.6
C=C1C(=N)CC1(F)Cl >> C=C1C(N)=CC1(F)Cl  82.1 ± 0.6  -0.7 ± 0.6
C=C1C(=N)CC1(F)Cl >> C=C(C#N)C(C)(F)Cl  83.2 ± 0.6  -23.0 ± 0.6
C=C1C(=N)CC1(F)Cl >> C=CC(F)(Cl)CC#N  85.9 ± 0.6  -19.6 ± 0.6
C=C1C(=N)CC1(F)Cl >> C=C1N[C]CC1(F)Cl  88.0 ± 2.1  +16.3 ± 0.6
C=C1C(=N)CC1(F)Cl >> FC1(Cl)CC2=C1CN2  89.3 ± 0.6  +51.9 ± 0.6
C/C(O)=[O+]/CC(C)(C)C >> C[C+](C)CCOC(C)O  54.3 ± 0.4  +32.4 ± 0.4
C/C(O)=[O+]/CC(C)(C)C >> CC1(C)C[OH+]C(C)(O)C1  79.2 ± 0.4  +5.5 ± 0.4
C=CC(O)=C1CC1 >> C=C1CCC=C1O  40.0 ± 2.0  -34.3 ± 0.3
C=CC(O)=C1CC1 >> OC1=CCC12CC2  44.0 ± 0.4  +0.7 ± 0.3
C=CC(O)=C1CC1 >> C/C=C(/O)C1=CC1  51.8 ± 0.4  +14.9 ± 0.3
C=CC(O)=C1CC1 >> CC1C(=O)C12CC2  57.2 ± 0.3  +9.5 ± 0.3
[BH3-][SH+]CCc1ccccc1 >> [BH3-][S+]1CCC2=CC=CCC21  65.3 ± 0.8  +12.3 ± 0.7
[BH3-][SH+]CCc1ccccc1 >> [BH2-]1[SH+]CCC12C=CCC=C2  65.7 ± 0.7  +13.3 ± 0.7
[BH3-][SH+]CCc1ccccc1 >> [BH2-]1[SH+]CCC2=CCC=CC12  71.2 ± 0.8  +10.5 ± 0.7
[BH3-][SH+]CCc1ccccc1 >> Cc1ccccc1.[BH3-][S+]=C  82.4 ± 2.1  +28.6 ± 0.7
O=c1[nH]c(Br)no1 >> Oc1nc(Br)no1  56.6 ± 0.5  +6.8 ± 0.5
O=c1[nH]c(Br)no1 >> O=C=NC(Br)N=O  81.2 ± 0.5  +33.6 ± 0.5
O=c1[nH]c(Br)no1 >> O=C=N/C(Br)=N\O  84.7 ± 0.5  +17.9 ± 0.5
O=c1[nH]c(Br)no1 >> O=C/N=C(/Br)N=O  91.5 ± 0.5  +54.4 ± 0.5
B/C(=C/C)N=C.C=C(C)P(C)F >> C=N/C(BC(C)(C)P(C)F)=C\C  -0.2 ± 0.8  -30.5 ± 0.8
CC(Cl)([SiH2]O)C(=N)O >> CC(Cl)([SiH2]O)C(N)=O  37.6 ± 0.6  -14.8 ± 0.6
CC(Cl)([SiH2]O)C(=N)O >> CC(Cl)=C=N.O[SiH2]O  49.4 ± 0.6  +13.7 ± 0.6
CC(Cl)([SiH2]O)C(=N)O >> C=C([SiH2]O)C(=N)O.Cl  59.2 ± 0.6  +19.3 ± 0.6
CC(Cl)([SiH2]O)C(=N)O >> CC(Cl)(C#N)[SiH2]O.O  64.3 ± 0.6  +13.6 ± 0.6
CC(Cl)([SiH2]O)C(=N)O >> C[C@]1(Cl)[C@H](O)N[Si@H]1O  66.1 ± 0.6  -10.1 ± 0.6
CC(Cl)([SiH2]O)C(=N)O >> C/C(=[SiH]/O)C(=N)O.Cl  72.0 ± 2.1  +30.7 ± 0.6
CC(Cl)([SiH2]O)C(=N)O >> CC(Cl)[SiH2]O.N=C=O  83.9 ± 0.6  +5.9 ± 0.6